Easiest reactions found, calculated (electronic energies, gas phase; products apart; ±3 kJ/mol)

{"reactant": "C[C@H](O)N1PC=C[C@H]1C", "reactions_kj_mol": [{"product": "CC1C=CPN1.CC=O", "barrier": 185, "reaction_energy": 58, "type": "loss of acetaldehyde"}, {"product": "C/C(CC=P)=N\\C(C)O", "barrier": 240, "reaction_energy": 83}, {"product": "C.CC(O)n1cccp1", "barrier": 248, "reaction_energy": -51, "type": "loss of methane"}, {"product": "C/C=C\\C=[PH]=NC(C)O", "barrier": 253, "reaction_energy": 141, "type": "ring opening"}, {"product": "C[C@@H]1C[C@H]2O[C@@H](C)N1P2", "barrier": 299, "reaction_energy": 21}, {"product": "C=C/C=C\\PNC(C)O", "barrier": 318, "reaction_energy": 56}, {"product": "C=CO.CC1C=CPN1", "barrier": 318, "reaction_energy": 97}, {"product": "C.CC1C=CPN1C=O", "barrier": 327, "reaction_energy": -18, "type": "loss of methane"}]}